C[Si](C)(Cl)C[SiH3] with 6 partners: lowest calculated barriers found (gas phase, electronic energies; reactants and products apart; closed-shell steps only; machine-learned potential, ±0.7 kcal/mol)

barrier and reaction energy in kcal/mol
water → C[Si](C)(O)C[SiH3].Cl   23.4   3.2
phosphaethene → CP[SiH2]C[Si](C)(C)Cl   33.1   -38.9
isoprene → C/C=C(/C)C[SiH2]C[Si](C)(C)Cl   33.3   -30.6
formic acid → C[Si](C)(C[SiH3])OC=O.Cl   35.7   2.5
N,N-dimethylvinylamine → C=C.CN(C)[SiH2]C[Si](C)(C)Cl   53.3   -16.8
trimethylamine → CN(C)C[SiH2]C[Si](C)(C)Cl.[H][H]   75.7   6.4